Computed reactions, easiest found (gas phase, no zero-point energy; relative to separate molecules; from a machine-learned potential, ±0.03 eV)

Start: C/C=C/NC(C)=O.C=[N+](C)[O-]

| product | barrier (eV) | reaction energy (eV) |
|---|---|---|
| CC(=O)N[C@H]1ON(C)C[C@@H]1C | 0.63 | -1.43 |
| CC(=O)N[C@H]1CN(C)O[C@@H]1C | 0.70 | -1.31 |